Calculated reaction energies (electronic energies, gas phase; products apart; from a machine-learned potential, ±3 kJ/mol)

CC/C(=[CH:1]\CN)[NH:2][CH2:3][NH2:4]>>CCC([CH2:1]CN)=[NH:2].[CH2:3]=[NH:4]
broken N2–C3, N4–H5; formed C1–H5
reaction energy 62 kJ/mol

CC/C(=C\CN)[NH:1]C[NH2:2]>>CC/C(=C\CN)[N-:1]C[NH3+:2]
broken N1–H3; formed N2–H3
reaction energy 192 kJ/mol

CC/C(=C\CN)[NH:1][CH2:2][NH2:3]>>CC/C(=C\CN)[N:1]=[CH2:2].[NH3:3]
broken N1–H4, C2–N3; formed N3–H4
reaction energy 62 kJ/mol

C[CH2:1]/C(=C\[CH2:2][NH2:3])NCN>>C/[CH:1]=C(/C=[CH2:2])NCN.[NH3:3]
broken C1–H4, C2–N3; formed N3–H4
reaction energy 50 kJ/mol